Loss of hydrogen sulfide: 12 computed examples (gas phase, no zero-point energy; products apart; closed-shell steps only; from a machine-learned potential)

barrier, reaction energy in kJ/mol
- CCC(CC)C(C)(C)S → C=C(C)C(CC)CC.S: 260 ± 3, +74 ± 3
- CC1=CCC1(S)Cl → CC1=CC=C1Cl.S: 309 ± 9, +234 ± 2
- CC(C=O)CS → C=C(C)C=O.S: 292 ± 2, +67 ± 2
- CC[C@](N)(S)[C@@H](Br)[C@@H](N)F → CCC(=N)[C@@H](Br)[C@@H](N)F.S: 184 ± 3, +61 ± 3
- CN1NCCC1P(C)S → C/P=C1\CCNN1C.S: 314 ± 3, +118 ± 3
- C/C=C(/C)C(S)CCC → C=C/C(C)=C/CCC.S: 214 ± 3, +75 ± 3
- CC(C)(O)CNS → CC(C)(O)C=N.S: 326 ± 2, +13 ± 2
- CC[Si@H](S)[C@@](C)(F)S → C=C(F)[SiH](S)CC.S: 281 ± 2, +94 ± 2
- CO[C@]1(S)C=C(C)[C@@H](F)CC1 → C=C1C=C(OC)CCC1F.S: 230 ± 3, +57 ± 3
- COO[C@H](S)[C@H](NO)N(C)C → COO/C=C(\NO)N(C)C.S: 285 ± 3, +63 ± 3
- C/C(=N\CN)C(O)S → C/C(C=O)=N\CN.S: 210 ± 2, +56 ± 2
- C[C@]12CO[C@H](C1)[C@](N)(S)C2=O → C[C@]12CO[C@H](C1)C(=N)C2=O.S: 185 ± 3, +83 ± 3